Isomers by computed energy, kcal/mol (electronic energies, gas phase; best shapes found; ±0.6 kcal/mol)

| isomer | energy |
|---|---|
| C=COC1=NCCN=C1 | 0.0 |
| CC1OC2=NCCN=C21 | 7.1 |
| C=COC1=C=NCCN1 | 48.9 |

| isomer | energy |
|---|---|
| C=CC/C=C\C#N | 0.0 |
| C=CC/C=C/C#N | 0.3 |
| C1=C[C@@H]2C[C@@H]2CN=1 | 46.1 |